Calculated relative energies of isomers, kJ/mol (gas phase, no zero-point energy; best shapes found; ±3 kJ/mol)

isomer,energy
CCC(N)(NC)C(C)=O,0
CC[C@]1(N)N(C)[C@]1(C)O,81
CC[C@]1(NC)N[C@]1(C)O,91

---

isomer,energy
C[C@@H]1N(C)BO[C@]1(F)Cl,0
C=NC(C)/C(F)=[O+]\[BH2-]Cl,215
BO[C@](F)(Cl)[C@H](C)N=C,215

---

isomer,energy
C=CC1=C(CC)C(=N)C1=O,0
C/C=C1\C=CCNC1=C=O,28
C#CC(CC)C(=C=O)N=C,158
CCC1=C=CCNC1=C=O,193
CCC1=C(C=O)NCC#C1,201

---

isomer,energy
O=C[C@@]1(S)SCO[C@]1(Cl)Br,0
O=C[C@](S)(Cl)[C@]1(Br)OCS1,63
O[C@@H]1S[C@@]1(Cl)[C@]1(Br)OCS1,76

---

isomer,energy
C=CC(=O)Cl,0
C=C(Cl)C=O,45
Cl[C@]12C[C@H]1O2,296

---

isomer,energy
C=N[C]C(=C)C,0
C/N=C1C=C\1C,13
C=C1C/C1=N/C,19
C=NC1=C(C)C1,21